Substituent effects on [R]CC#N with methylamine (addition), calculated (electronic energies, gas phase; relative to separate molecules; lowest routes found; machine-learned potential, ±0.6 kcal/mol)

R = dimethylamino: CN.CN(C)CC#N → CNC(=N)CN(C)C

R,barrier / kcal/mol,reaction energy / kcal/mol
2-hydroxyethyl,54,-12
propargyl,50,-14
2-furyl,49,-16
acetoxy,46,-19
4-methoxyphenyl,50,-16
dimethylamino,53,-16
carbamoyl,45,-17
carboxy,45,-19
cyanomethyl,48,-17
dihydroxyboryl,48,-18
fluoromethyl,48,-16